Easiest reactions found, calculated (gas phase, no zero-point energy; products apart; machine-learned potential, ±0.5 kcal/mol)

Reactions of C/N=C(\C)CSC

| product | barrier (kcal/mol) | reaction energy (kcal/mol) |
|---|---|---|
| C=C(C)NC.C=S | 39.9 | 29.0 |
| CN/C(C)=C/SC | 59.7 | 2.1 |